Calculated reaction energies (gas phase, electronic energies; relative to separate molecules; products apart, ions in contact; closed-shell steps only; machine-learned potential)

Reactions of CSCC(C)SC=N
→ C/C=C/SC.NC=S: ΔE 12 ± 1 kcal/mol
→ C=CCSC.NC=S: ΔE 14 ± 1 kcal/mol
→ C/C=C\SC.NC=S: ΔE 12 ± 1 kcal/mol
→ C/C=C\SC.N=CS: ΔE 24 ± 1 kcal/mol
→ C=C(C)SC=N.CS: ΔE 23 ± 1 kcal/mol  (loss of methanethiol)

Reactions of C=C(O)OC(OC)C(=C)O
→ CO/C=C(\O)CCC(=O)O: ΔE -34 ± 1 kcal/mol  ([3,3] sigmatropic shift)
→ C=C(O)C(O)OC.C=C=O: ΔE 9 ± 1 kcal/mol  (loss of ketene)
→ CO[C@@H]1C[C@@]1(O)CC(=O)O: ΔE -20 ± 1 kcal/mol
→ C=C(O)OC(OC)C(C)=O: ΔE -10 ± 1 kcal/mol  ([1,3] hydrogen shift)
→ C=C1OC[C@@H](O)O[C@@H]1OC: ΔE -6 ± 1 kcal/mol

Reactions of CCC1(S)CCC(N)=C1C
→ CC[C@@]1([S-])CCC(=[NH2+])[C@H]1C: ΔE 38 ± 1 kcal/mol  ([1,3] hydrogen shift)
→ CC[C@@]12CC[C@@H](N)[C@]1(C)S2: ΔE -1 ± 1 kcal/mol
→ CCC(=S)/C(C)=C(/N)CC: ΔE 14 ± 1 kcal/mol
→ CC.CC1=C(N)CCC1=S: ΔE 6 ± 1 kcal/mol  (loss of ethane)
→ C/C=C(\N)CCC(=S)CC: ΔE 17 ± 1 kcal/mol
→ CCC(S)(CC)C(C)=C=N: ΔE 27 ± 1 kcal/mol

Reactions of O[C@@H](F)[C@H]1CCO1
→ F.O=CC1CCO1: ΔE 15 ± 1 kcal/mol  (loss of hydrogen fluoride)
→ C=CC(O)F.C=O: ΔE 15 ± 1 kcal/mol  (retro-[2+2] cycloaddition)
→ C=C.O=CC(O)F: ΔE 12 ± 1 kcal/mol  (retro-[2+2] cycloaddition)
→ F.O/C=C1\CCO1: ΔE 24 ± 1 kcal/mol  (loss of hydrogen fluoride)
→ F/C=C1/CCO1.O: ΔE 26 ± 1 kcal/mol  (loss of water)

Reactions of C[C@@H]1NS[C@@H](C)[C@H](C)S1
→ C/C=N/S[C@@H](C)[C@H](C)S: ΔE 14 ± 1 kcal/mol
→ C/C=N\S[C@@H](C)[C@H](C)S: ΔE 15 ± 1 kcal/mol
→ C/C=C(\C)SNC(C)S: ΔE 19 ± 1 kcal/mol
→ C=CS[C@@H](C)[C@H](C)SN: ΔE 20 ± 1 kcal/mol

Reactions of CC/C(OC)=C(\CC)ON
→ C=O.CC/C=C(\CC)ON: ΔE 8 ± 1 kcal/mol  (loss of formaldehyde)
→ C.C=C(ON)/C(=C/C)OC: ΔE 14 ± 1 kcal/mol  (loss of methane)

Reactions of C#CCN(C)C(=O)C=C
→ C#CCN(C)C(O)=C=C: ΔE 38 ± 1 kcal/mol  ([1,3] hydrogen shift)

Reactions of CC(=S)/N=C\S.OC1=CN=NC1
→ C[C@@](S)(/N=C\S)[C@H]1N=NCC1=O: ΔE -20 ± 1 kcal/mol  (addition)
→ C=C(S)/N=C\S.Oc1cn[nH]c1: ΔE -12 ± 1 kcal/mol
→ CC(=S)N(C=S)C1(O)CN=NC1: ΔE -20 ± 1 kcal/mol  (addition)
→ C=C([S-])/N=C\S.OC1C=[N+]=NC1: ΔE 47 ± 2 kcal/mol  (hydrogen transfer between molecules)

Reactions of CCO[C@@]1(F)O[C@H]1N
→ CCOC(=O)C(N)F: ΔE -30 ± 1 kcal/mol
→ CCOC(O)(F)C=N: ΔE -12 ± 1 kcal/mol
→ CCO.N=CC(=O)F: ΔE -4 ± 1 kcal/mol  (loss of ethanol)

Reactions of C=C1COCC=C1O
→ C[C@@]12COC[C@@H]1C2=O: ΔE 16 ± 1 kcal/mol
→ C=C1COCCC1=O: ΔE -7 ± 1 kcal/mol  ([1,3] hydrogen shift)
→ CC1=C(O)C=COC1: ΔE -4 ± 1 kcal/mol  ([1,5] hydrogen shift)
→ C=CC(O)C(=C)C=O: ΔE 5 ± 1 kcal/mol

Reactions of C=C(CF)OCCC
→ C=CC.CC(=O)CF: ΔE 5 ± 1 kcal/mol  (loss of propene)
→ CCCCC(=O)CF: ΔE -17 ± 1 kcal/mol  ([1,3] shift of a group)
→ CC1(CF)CCCO1: ΔE -17 ± 1 kcal/mol
→ C#CCF.CCCO: ΔE 37 ± 1 kcal/mol
→ C=C(CF)OC(C)C: ΔE -2 ± 1 kcal/mol
→ C=C=CF.CCCO: ΔE 38 ± 1 kcal/mol

Reactions of C[C@@H](N=N)[Si@@]1(C)CO[C@H]1S
→ C[C@@H](N=N)[Si@](C)(C=S)CO: ΔE -6 ± 1 kcal/mol
→ CC[Si@@]1(C)CO[C@H]1S.N#N: ΔE -54 ± 1 kcal/mol  (loss of nitrogen)
→ C[C@H]1N=N[Si@]1(C)COCS: ΔE -3 ± 1 kcal/mol
→ CO[C@@H](S)[Si@]1(C)N=N[C@@H]1C: ΔE -2 ± 1 kcal/mol